Calculated reaction energies (gas phase, no zero-point energy; relative to the pair in contact; products in contact; ±0.6 kcal/mol)

# C/N=C\Cl.C=C[O-]
→ C=CO/C=N\C.[Cl-]: ΔE = -24.4 kcal/mol
→ C=CO.[CH2-]/N=C\Cl: ΔE = +8.7 kcal/mol
→ C#N.C=COC.[Cl-]: ΔE = -39.3 kcal/mol

# C=NCBr.CC(=O)[O-]
→ C=NCOC(C)=O.[Br-]: ΔE = -24.0 kcal/mol
→ CC([O-])OC/N=C/Br: ΔE = +28.0 kcal/mol

# C=NCC#CC.CC(=O)[O-]
→ C=NC=C=[C-]C.CC(=O)O: ΔE = +9.2 kcal/mol
→ C=NCOC(C)=O.[C-]#CC: ΔE = +38.0 kcal/mol